Calculated reaction path (electronic energies, gas phase; machine-learned potential, ±2 kJ/mol)

CSNC(C)=C(N)N → CC(=N)C(=N)N.CS (loss of methanethiol)

19
reactant, positions in Å
C -2.286 -1.496 0.423
S -2.112 0.226 0.931
N -1.077 0.923 -0.218
C 0.239 0.388 -0.397
C 0.456 -0.589 -1.514
C 1.202 0.808 0.447
N 1.028 1.859 1.349
N 2.474 0.237 0.548
H -2.708 -1.571 -0.578
H -2.975 -1.951 1.134
H -1.333 -2.015 0.476
H -1.555 1.087 -1.092
H -0.111 -0.282 -2.396
H 0.136 -1.603 -1.266
H 1.503 -0.634 -1.818
H 0.079 2.196 1.327
H 1.290 1.596 2.289
H 2.676 -0.448 -0.160
H 3.198 0.940 0.593

19
transition state, 92 kJ/mol above the reactant
C -1.962 -0.847 0.961
S -2.467 0.883 0.985
N -0.525 1.519 -0.948
C 0.319 0.549 -0.868
C 0.558 -0.542 -1.878
C 1.018 0.496 0.420
N 0.469 1.158 1.404
N 2.116 -0.269 0.564
H -2.732 -1.473 0.512
H -1.741 -1.222 1.960
H -1.049 -0.971 0.357
H -1.108 1.445 -1.779
H -0.242 -0.532 -2.614
H 0.590 -1.530 -1.419
H 1.498 -0.381 -2.413
H -0.620 1.332 1.308
H 0.843 1.039 2.333
H 2.564 -0.653 -0.246
H 2.596 -0.330 1.441

19
product, -38 kJ/mol relative to the reactant
C -2.370 -0.450 1.011
S -2.261 1.359 0.979
N 0.804 1.163 -1.632
C 0.900 0.070 -0.979
C 0.656 -1.304 -1.520
C 1.274 0.176 0.471
N 1.206 -0.894 1.175
N 1.675 1.418 0.861
H -3.021 -0.711 1.841
H -1.392 -0.892 1.172
H -2.811 -0.824 0.093
H 0.543 0.980 -2.598
H 0.403 -1.250 -2.576
H -0.150 -1.784 -0.969
H 1.538 -1.924 -1.380
H -1.435 1.449 -0.068
H 1.465 -0.714 2.143
H 1.465 2.160 0.215
H 1.637 1.641 1.840

Bond lengths, start to saddle to product (Å; atoms in order): S2–N3 1.70, 2.81, 4.03; N7–H16 1.01, 1.11, 3.74; S2–H16 2.97, 1.93, 1.34